Isomers, calculated energies in kcal/mol (gas phase, no zero-point energy; best shapes found; ±0.6 kcal/mol)

isomer,energy
CCC(=O)C(O)(S)NC,0.0
CCC(=O)C(O)([S-])[NH2+]C,7.0
CC[C@]1(O)S[C@]1(O)NC,8.8
CC[C@]1(O)O[C@]1(S)NC,19.0

---

isomer,energy
O=CC1(F)CCCCC1,0.0
O[C@H]1[C@H]2CCC[C@]1(F)C2,13.7
C=CCCC/C(F)=C\O,35.9
CCCCCC(F)=C=O,37.6